NC(=O)/C=C/CCl with 10 partners: lowest computed barriers found (electronic energies, gas phase; reactants and products apart; machine-learned potential, ±0.7 kcal/mol)

2-methoxybutadiene: C=C(OC)[C@H](C)[C@@H](/C=C/Cl)C(N)=O, barrier 35.2 kcal/mol, ΔE -22.5 kcal/mol
methanethiol: CSC(=O)/C=C/CCl.N, barrier 40.6 kcal/mol, ΔE 2.0 kcal/mol
N,N-dimethylvinylamine: CN(C)[C@H]1C[C@H](CCl)C=C(N)O1, barrier 19.9 kcal/mol, ΔE -12.9 kcal/mol
formaldehyde oxide: NC(=O)[C@H]1COO[C@@H]1CCl, barrier -4.8 kcal/mol, ΔE -65.0 kcal/mol
isoprene: C=C(C)[C@H]1COC(N)=C[C@H]1CCl, barrier 35.8 kcal/mol, ΔE -9.0 kcal/mol
methanol: COC(/C=C(/N)O)CCl, barrier 26.3 kcal/mol, ΔE 4.7 kcal/mol
1,3-butadiene: C=C[C@H]1COC(N)=C[C@H]1CCl, barrier 33.4 kcal/mol, ΔE -11.3 kcal/mol
phosphine: NC(=O)CC(P)CCl, barrier 41.5 kcal/mol, ΔE -24.0 kcal/mol
hydroxylamine: NOC(/C=C(/N)O)CCl, barrier 25.5 kcal/mol, ΔE 0.3 kcal/mol
hydrogen chloride: NC(O)(Cl)/C=C/CCl, barrier 15.2 kcal/mol, ΔE 7.6 kcal/mol